Calculated relative energies of isomers, kJ/mol (gas phase, no zero-point energy; best shapes found; from a machine-learned potential, ±3 kJ/mol)

CC1(Cl)CCOC(=O)N1  0
C/C(CCCl)=N/C(=O)O  44
C=CC(C)(Cl)NC(=O)O  45
CC1(Cl)CCOC(O)=N1  53
CC1=NC(O)(Cl)OCC1  96